Calculated relative energies of isomers, kcal/mol (gas phase, no zero-point energy; best shapes found; ±0.4 kcal/mol)

| isomer | energy |
|---|---|
| C=C(F)C(O)Br | 0.0 |
| O[C@]1(F)C[C@H]1Br | 8.2 |
| O[C@H]1C[C@]1(F)Br | 16.4 |